Computed reactions, easiest found (electronic energies, gas phase; products apart)

product, barrier, reaction energy (eV)

# Cn1c2c(sc1=S)OCSS2
C=S.CN1C(=S)SC(=O)C1=S	0.97 ± 0.03	+0.68 ± 0.03
CN1C(=S)SC2(OCS2)C1=S	1.88 ± 0.09	+0.50 ± 0.03
Cn1c(S)c(OC=S)sc1=S	2.39 ± 0.09	+0.56 ± 0.03
CSc1nc2c(s1)OCSS2	2.79 ± 0.03	-0.04 ± 0.03